Easiest reactions found, calculated (gas phase, no zero-point energy; products in contact; ±0.6 kcal/mol)

Reactions of CSCO/C=[NH+]\C(C)=O
  CSCO/C=N\C(C)=[OH+]   barrier 38.3 kcal/mol, ΔE 5.8 kcal/mol
  C=O.CS/C=[NH+]\C(C)=O   barrier 39.7 kcal/mol, ΔE 4.9 kcal/mol
  C=[S+]COCNC(C)=O   barrier 42.6 kcal/mol, ΔE 16.0 kcal/mol